Calculated reactions, lowest barriers found (gas phase, electronic energies; relative to the pair in contact; products in contact; machine-learned potential, ±3 kJ/mol)

reaction, barrier, reaction energy (kJ/mol)
CN(C)C1CO1.[CH2-]C#N >> CN(C)C([O-])CCC#N  45  -178
CN(C)C1CO1.[CH2-]C#N >> CC#N.CN(C)[C-]1CO1  101  +82
CN(C)C1CO1.[CH2-]C#N >> CC#N.CN(C)C1[CH-]O1  109  +82
CN(C)C1CO1.[CH2-]C#N >> CC#N.[CH2-]N(C)C1CO1  129  +122